Easiest reactions found, calculated (electronic energies, gas phase; reactants and products apart; closed-shell steps only; from a machine-learned potential)

Start: C[C@@H]1[C@@H](O)[C@@H]1C(C)(C)N

| product | barrier (kJ/mol) | reaction energy (kJ/mol) | kind |
|---|---|---|---|
| CC/C(=C/O)C(C)(C)N | 285 ± 3 | -64 ± 3 |  |
| CC(O)/C=C/C(C)(C)N | 287 ± 9 | -44 ± 3 |  |
| CCC(C=O)C(C)(C)N | 307 ± 3 | -75 ± 3 |  |
| C/C(=C\O)CC(C)(C)N | 312 ± 9 | -50 ± 3 |  |

* * *

Start: CSC1=COC1.CSC1PS1

| product | barrier (kJ/mol) | reaction energy (kJ/mol) | kind |
|---|---|---|---|
| CS[C@@H]1SP1[C@H]1OC[C@@H]1SC | 101 ± 3 | -132 ± 3 | addition |

* * *

Start: CSC1NC=C=C(C)S1

| product | barrier (kJ/mol) | reaction energy (kJ/mol) | kind |
|---|---|---|---|
| C#CC(C)=S.CSC=N | 144 ± 3 | 46 ± 3 | retro-[4+2] cycloaddition |

* * *

Start: FC1=NSNSC1

| product | barrier (kJ/mol) | reaction energy (kJ/mol) | kind |
|---|---|---|---|
| C=C(F)/N=[S+]\N[S-] | 212 ± 9 | 171 ± 9 | ring opening |
| NS/N=C(/F)C=S | 239 ± 2 | 41 ± 2 |  |
| FC1=N[NH+]([S-])SC1 | 252 ± 9 | 186 ± 2 | [1,2] shift of a group |
| FCC1=NSNS1 | 325 ± 2 | 18 ± 2 |  |
| F.N#C/C=[S+]\N[S-] | 335 ± 2 | 173 ± 2 | loss of hydrogen fluoride |

* * *

Start: C=C1C=C(F)SCC1

| product | barrier (kJ/mol) | reaction energy (kJ/mol) | kind |
|---|---|---|---|
| C=C.C=C=CC(F)=S | 285 ± 2 | 220 ± 2 | retro-[4+2] cycloaddition |
| FC12C=C(CCS1)C2 | 293 ± 2 | 185 ± 2 | ring closure (ring of 4) |
| C=CC(=C)CC(F)=S | 339 ± 2 | 62 ± 2 |  |
| C=C1C#CSCC1.F | 379 ± 2 | 248 ± 2 | loss of hydrogen fluoride |

* * *

Start: O=c1o[nH]nc1Cl

| product | barrier (kJ/mol) | reaction energy (kJ/mol) | kind |
|---|---|---|---|
| N=N[C]Cl.O=C=O | 113 ± 3 | 45 ± 2 | retro-[3+2] cycloaddition |
| [O-]c1on[nH+]c1Cl | 222 ± 2 | 38 ± 2 | [1,2] hydrogen shift |
| O=C=C(Cl)/N=[NH+]/[O-] | 352 ± 9 | 176 ± 2 | ring opening |

* * *

Start: O=COC=C1CCC1

| product | barrier (kJ/mol) | reaction energy (kJ/mol) | kind |
|---|---|---|---|
| OC=C1CCC1.[C-]#[O+] | 284 ± 1 | 38 ± 1 | loss of carbon monoxide |
| C=O.O=CC1=CCC1 | 285 ± 1 | 128 ± 1 | loss of formaldehyde |

* * *

Start: C[C@@H]1CC[C@H]1CCl

| product | barrier (kJ/mol) | reaction energy (kJ/mol) | kind |
|---|---|---|---|
| C=C1CCC1C.Cl | 258 ± 2 | 84 ± 2 | loss of hydrogen chloride |
| C[C@@H]1CCC[C@H]1Cl | 258 ± 2 | -82 ± 2 |  |
| C[C@@H]1CC[C@@H](Cl)C1 | 262 ± 2 | -81 ± 2 |  |
| C=CC.C=CCCl | 280 ± 9 | 100 ± 2 | retro-[2+2] cycloaddition |
| C/C=C/CCl.C=C | 289 ± 9 | 99 ± 2 | retro-[2+2] cycloaddition |
| C=CC(CC)CCl | 408 ± 2 | -5 ± 2 |  |

* * *

Start: C[C@@]1(F)CO[C@H](S)N=N1

| product | barrier (kJ/mol) | reaction energy (kJ/mol) | kind |
|---|---|---|---|
| C[C@@]1(F)CO[C@H]([S-])[NH+]=N1 | 136 ± 3 | 101 ± 3 | [1,3] hydrogen shift |
| CC(F)(CO)/N=N\C=S | 180 ± 3 | 32 ± 3 |  |
| C=C1COC(S)N=N1.F | 274 ± 3 | 77 ± 3 | loss of hydrogen fluoride |
| C[C@@]1(F)CO[C@@H]2SN2N1 | 280 ± 3 | 54 ± 3 |  |
| C.FC1=NN=C(S)OC1 | 317 ± 3 | 29 ± 3 | loss of methane |

* * *

Start: C=NC(Cl)(Br)/N=C/F

| product | barrier (kJ/mol) | reaction energy (kJ/mol) | kind |
|---|---|---|---|
| C=N/C(Br)=N/C(F)Cl | 124 ± 2 | -24 ± 2 | [1,3] shift of a group |
| C#N.FC/N=C(/Cl)Br | 200 ± 2 | 13 ± 2 | loss of hydrogen cyanide |
| C#N.FC/N=C(\Cl)Br | 203 ± 2 | 25 ± 2 | loss of hydrogen cyanide |
| C/N=C(/Cl)Br.N#CF | 254 ± 2 | 81 ± 2 |  |
| C/N=C(\Cl)Br.N#CF | 258 ± 2 | 84 ± 2 |  |

* * *

Start: C=C[C@@H](Cl)[C@H](C)NN

| product | barrier (kJ/mol) | reaction energy (kJ/mol) | kind |
|---|---|---|---|
| C[C@@H]1NN[C@H](C)[C@H]1Cl | 249 ± 2 | -67 ± 2 |  |
| C=C/C=C(\C)NN.Cl | 287 ± 2 | 40 ± 2 | loss of hydrogen chloride |
| C[C@@H]1[C@@H](Cl)[C@H](C)N1N | 304 ± 2 | -3 ± 2 |  |
| C=CC(Cl)C(C)=N.N | 306 ± 3 | -50 ± 2 | loss of ammonia |
| C/C=N\N.C=CCCl | 329 ± 2 | 61 ± 2 |  |

* * *

Start: C=CC1CC1=N.CSC1=C(O)C1

| product | barrier (kJ/mol) | reaction energy (kJ/mol) | kind |
|---|---|---|---|
| CS[C@@]1([C@@H](C)[C@@H]2CC2=N)CC1=O | 117 ± 4 | -200 ± 4 | addition |